Isomers, calculated energies in kcal/mol (electronic energies, gas phase; best shapes found)

NC(O)=C=NCF  0.0
N[C]/C(O)=N/CF  0.9 ± 0.5
NC#CN(O)CF  43.9 ± 0.5
NC=C=[N+]([O-])CF  47.4 ± 0.5
N=C[C]N(O)CF  49.2 ± 0.5
NC#CN(F)CO  53.3 ± 0.5

C/C(O)=C(/N)OC=S  0.0
CC(=O)C([NH3+])([O-])C=S  14.1 ± 0.6
CC(=[OH+])C(=N)OC[S-]  42.3 ± 2.1